Loss of acetylene, calculated reaction energy (electronic energies, gas phase; products apart; closed-shell steps only; ±0.5 kcal/mol)

reaction energy in kcal/mol
- C=CO/C(=C\C)CO → C#C.CCC(=O)CO: +17
- C=CC1(CN)NSN(C)C1=C → C#C.CC1=C(CN)NSN1C: +40
- C=CC(C)(Br)/C(Cl)=C\C → C#C.CC/C(Cl)=C(/C)Br: +34
- C=CC(C)=C=CF → C#C.CC#CCF: +40
- C=CNC(C)=N → C#C.CC(=N)N: +37
- C=C=C=NNC=C → C#C.C=C=CN=N: +31